Loss of carbon dioxide, calculated reaction energy and barrier (gas phase, no zero-point energy; products apart; closed-shell steps only)

(reaction energy, barrier; kcal/mol)
CSC(=O)CC(=O)O>>C=C(O)SC.O=C=O  13.9 ± 0.6  30.4 ± 0.6
NC(=O)CSC(=O)CC(=O)O>>C=C(O)SCC(N)=O.O=C=O  10.1 ± 0.8  32.2 ± 0.8
CC1COOC1=O>>CCC=O.O=C=O  -67.1 ± 0.3  34.2 ± 2.0
C/C=C(/N)C(=N)OC=O>>CCC(N)=C=N.O=C=O  -0.9 ± 0.6  55.3 ± 0.6
CC(=O)OCC(=O)SCC(=O)O>>CSC(=O)COC(C)=O.O=C=O  -8.2 ± 0.8  74.2 ± 0.8
O=C(O)CSC(=O)CF>>CSC(=O)CF.O=C=O  -7.6 ± 0.6  75.0 ± 0.6
C#C[SiH](C)C(C)(C)OC=O>>C#C[SiH](C)C(C)C.O=C=O  -18.0 ± 0.7  75.4 ± 0.8
COCC(=O)SCC(=O)O>>COCC(=O)SC.O=C=O  -7.4 ± 0.7  76.0 ± 0.7
O=C(O)CSC(=O)COc1ccccc1>>CSC(=O)COc1ccccc1.O=C=O  -7.3 ± 1.1  76.1 ± 1.1
C#CCCC(=O)SCCC(=O)O>>C#CCCC(=O)SCC.O=C=O  -4.7 ± 0.8  76.3 ± 0.8
CC(C)(C)CC(=O)SCCC(=O)O>>CCSC(=O)CC(C)(C)C.O=C=O  -4.6 ± 0.9  77.7 ± 0.9
CC(=O)SCCC(=O)O>>CCSC(C)=O.O=C=O  -4.7 ± 0.6  79.7 ± 0.6